Calculated barriers for different R in [R]C=O with ozone ([3+2] cycloaddition) (gas phase, no zero-point energy; relative to separate molecules; lowest routes found; machine-learned potential)

R = dimethylamino: CN(C)C=O.O=[O+][O-] → CN(C)C1OOOO1

| R | barrier (kJ/mol) | reaction energy (kJ/mol) |
|---|---|---|
| H | 63 ± 1 | 13 ± 1 |
| fluoromethyl | 67 ± 2 | 18 ± 2 |
| aminomethyl | 68 ± 2 | 17 ± 2 |
| phenyl | 83 ± 2 | 38 ± 2 |
| methylthio | 108 ± 6 | 62 ± 6 |
| dimethylamino | 133 ± 2 | 81 ± 2 |